Calculated reactions (electronic energies, gas phase; relative to separate molecules; closed-shell steps only; from a machine-learned potential)

CCC(C)(CC)OCF

| product | barrier (kcal/mol) |
|---|---|
| C=C(CC)CC.OCF | 60 ± 1 |
| CCC(C)(C)COCF | 86 ± 1 |

COOCOCCCl

| product | barrier (kcal/mol) |
|---|---|
| CO.O=COCCCl | 42 ± 2 |
| C=COCOOC.Cl | 71 ± 1 |

C[C@@H]1O[C@H]1N.[C-]#[N+]NC=O

| product | barrier (kcal/mol) |
|---|---|
| C#[N+][NH-].C[C@@H]1O[C@H]1NC=O | 41 ± 1 |

O=C(Br)C(=S)NC1CP1

| product | barrier (kcal/mol) |
|---|---|
| O=C(Br)/C(S)=N\C1CP1 | 42 ± 1 |
| O=C(Br)C(=S)/N=C/CP | 48 ± 2 |
| C1=PC1.N=C(S)C(=O)Br | 53 ± 1 |
| O[C@@]1(Br)C(=S)N[C@@H]2CP21 | 54 ± 1 |
| CP/C=N\C(=S)C(=O)Br | 85 ± 1 |

C=C1C2N=CCN1CN2

| product | barrier (kcal/mol) |
|---|---|
| C=C1C=NCN1CC=N | 58 ± 1 |
| C=C1C2CN1CNC=N2 | 69 ± 2 |

C1=CO[SiH2]C1.CCC[SiH3]

| product | barrier (kcal/mol) |
|---|---|
| C=CC[SiH2]O[SiH2]CCC | 53 ± 1 |
| CCC[SiH2]C1CC[SiH2]O1 | 56 ± 1 |
| CCC[SiH2]C1CO[SiH2]C1 | 57 ± 1 |
| CCC[SiH2]/C=C\C[SiH2]O | 77 ± 1 |
| C[C@@H](C[SiH3])[C@@H]1CC[SiH2]O1 | 90 ± 1 |

C=C(OCC)C(=O)F

| product | barrier (kcal/mol) |
|---|---|
| C=C.CC(=O)C(=O)F | 50 ± 1 |
| C=C.C=C(O)C(=O)F | 67 ± 1 |
| C=C=C(O)F.CC=O | 87 ± 1 |
| O/C(F)=C1\CCCO1 | 99 ± 1 |

C1=CCC=C1.CCCCl

| product | barrier (kcal/mol) |
|---|---|
| CC[C@@H](Cl)[C@H]1C=CCC1 | 53 ± 1 |
| ClCCCC1C=CCC1 | 60 ± 1 |
| CCC[C@@H]1C=C[C@H](Cl)C1 | 66 ± 1 |
| C[C@@H](CCl)[C@@H]1C=CCC1 | 91 ± 1 |